[R]C(=C)C with hydrogen sulfide (addition): calculated barriers against R (gas phase, electronic energies; relative to separate molecules; closed-shell steps only; lowest routes found; ±2 kJ/mol)

R = oxiranyl: C=C(C)C1CO1.S → C[C@@H](CS)[C@@H]1CO1

R,barrier / kJ/mol,reaction energy / kJ/mol
4-aminophenyl,221,-77
oxiranyl,231,-77
phenyl,226,-75
ethynyl,232,-75
benzyl,216,-80
tert-butyl,225,-76
aminomethyl,208,-82
4-pyridyl,224,-77
propargyl,215,-83